Partners for C#CC(=C)C: lowest calculated barriers found (gas phase, electronic energies; relative to separate molecules; from a machine-learned potential)

| partner | products | barrier (kcal/mol) | reaction energy (kcal/mol) |
|---|---|---|---|
| phosphaethene | CC1=C=CPCC1 | 10.8 ± 0.5 | -29.1 ± 0.5 |
| cyclopentadiene | C=C(C)C1=C[C@H]2C=C[C@@H]1C2 | 22.6 ± 0.4 | -35.1 ± 0.4 |
| methylenetrimethylphosphorane | C=C(C)C1=CP(C)(C)(C)C1 | 23.3 ± 0.7 | -29.0 ± 0.7 |
| 1-methoxybutadiene | CO/C=C\C1CC=C=C(C)C1 | 26.8 ± 0.5 | -13.7 ± 0.4 |
| boron trifluoride | C=C(C)/C(F)=C/B(F)F | 30.8 ± 0.6 | -1.9 ± 0.6 |
| hydrogen chloride | C=C=C(C)CCl | 34.0 ± 0.5 | -17.3 ± 0.4 |
| phenol | C#C[C@]1(C)C[C@@H]2C=C[C@@]1(O)C=C2 | 35.3 ± 0.6 | 5.6 ± 0.5 |
| hydrogen fluoride | C#CC(C)(C)F | 47.1 ± 0.4 | -12.5 ± 0.4 |
| ethanol | C=C(C)C(=C)OCC | 47.3 ± 0.3 | -35.2 ± 0.3 |
| water | C=C(C)C(=C)O | 51.7 ± 0.2 | -30.7 ± 0.2 |